Calculated reaction energies (gas phase, no zero-point energy; products apart; ±0.6 kcal/mol)

Reactant: CC[C@H]1CNN[C@H]1O
Product: CCC(C=O)CNN
Reaction energy: 9.7 kcal/mol

Reactant: CC[C@H]1CNN[C@H]1O
Product: CCC1C=NNC1.O
Reaction energy: 4.4 kcal/mol